Computed reactions, easiest found (gas phase, no zero-point energy; products apart; from a machine-learned potential)

reactant: CC(C)/C=C(/C#N)C=O
product: CC(C)=C/C(C#N)=C\O
reaction energy: 0 ± 1 kcal/mol
barrier: 31 ± 1 kcal/mol

reactant: CC(C)/C=C(/C#N)C=O
product: CC(C)C1OC=C1C#N
reaction energy: 19 ± 1 kcal/mol
barrier: 48 ± 1 kcal/mol

reactant: CC(C)/C=C(/C#N)C=O
product: C[C@@H]1C[C@H]1/C(C#N)=C\O
reaction energy: 10 ± 1 kcal/mol
barrier: 58 ± 1 kcal/mol

reactant: CC(C)/C=C(/C#N)C=O
product: C.C/C=C/C(=C=O)C#N
reaction energy: 19 ± 1 kcal/mol
barrier: 81 ± 2 kcal/mol

reactant: CC(C)/C=C(/C#N)C=O
product: C[C@@H]1C[C@H]1C(=C=N)C=O
reaction energy: 27 ± 1 kcal/mol
barrier: 81 ± 1 kcal/mol

reactant: CCC#CSCCC
product: C=CC.CCC=C=S
reaction energy: 13 ± 1 kcal/mol
barrier: 43 ± 1 kcal/mol

reactant: CCC#CSCCC
product: CCCC(=C=S)CC
reaction energy: -13 ± 1 kcal/mol
barrier: 62 ± 1 kcal/mol

reactant: CCC#CSCCC
product: CCC1[C]SCCC1
reaction energy: 13 ± 1 kcal/mol
barrier: 66 ± 1 kcal/mol

reactant: O[C@@]1([C@H](S)Cl)CO1
product: OC1([CH-][SH+]Cl)CO1
reaction energy: 31 ± 1 kcal/mol
barrier: 41 ± 1 kcal/mol

reactant: O[C@@]1([C@H](S)Cl)CO1
product: O=C(CO)C(S)Cl
reaction energy: -17 ± 1 kcal/mol
barrier: 41 ± 1 kcal/mol

reactant: O[C@@]1([C@H](S)Cl)CO1
product: Cl.OC1(C=S)CO1
reaction energy: 15 ± 1 kcal/mol
barrier: 47 ± 1 kcal/mol

reactant: O[C@@]1([C@H](S)Cl)CO1
product: OC/C(O)=C(\S)Cl
reaction energy: -10 ± 1 kcal/mol
barrier: 53 ± 1 kcal/mol

reactant: O[C@@]1([C@H](S)Cl)CO1
product: O=C[C@H](O)[C@H](S)Cl
reaction energy: -16 ± 1 kcal/mol
barrier: 55 ± 1 kcal/mol